Lowest calculated barriers found (electronic energies, gas phase; machine-learned potential, ±0.4 kcal/mol)

Reactions of CC(=C=O)SS

| product | barrier (kcal/mol) | reaction energy (kcal/mol) | kind |
|---|---|---|---|
| CC1C(=O)S1=S | 42.4 | 24.4 |  |
| CC(=S)C(=O)S | 43.2 | -6.9 | [1,3] shift of a group |